Lowest calculated barriers found (gas phase, electronic energies; reactants and products apart; closed-shell steps only)

From C=C=C(F)/C(O)=C\CC
* C=C1C(F)=C(O)CC1C, Ea = 69.5 ± 0.6 kcal/mol; ΔE = -38.5 ± 0.6 kcal/mol
From C#CC(N)=C=O.O=C1OC12CP2
* NC(=C=O)C1=CC2(CP2)C(=O)O1, Ea = 10.0 ± 0.8 kcal/mol; ΔE = -90.8 ± 0.8 kcal/mol
* C#C[C@](N)(C=O)P1C[C@]12OC2=O, Ea = 21.3 ± 2.2 kcal/mol; ΔE = -29.0 ± 0.8 kcal/mol  (addition)
* NC1=C=C[C@]2(OC1=O)O[C@@]21CP1, Ea = 22.8 ± 0.8 kcal/mol; ΔE = -25.7 ± 0.8 kcal/mol  ([4+2] cycloaddition)
* C#C[C@]1(N)PC[C@]2(OC2=O)C1=O, Ea = 25.8 ± 0.9 kcal/mol; ΔE = -57.5 ± 0.8 kcal/mol
* C#CC(=N)C(=O)[C@]1(O)O[C@@]12CP2, Ea = 28.6 ± 0.8 kcal/mol; ΔE = -22.4 ± 0.8 kcal/mol  (addition)
From NC1=COCO1.NOC(O)O
* NO[C@H](O)O[C@H]1OCO[C@@H]1N, Ea = 44.9 ± 0.8 kcal/mol; ΔE = -23.0 ± 0.8 kcal/mol  (addition)
* NO[C@H](O)O[C@@H]1OCO[C@H]1N, Ea = 48.5 ± 0.8 kcal/mol; ΔE = -25.5 ± 0.8 kcal/mol  (addition)
* N[C@H]1OCO[C@@H]1NOC(O)O, Ea = 57.2 ± 0.8 kcal/mol; ΔE = -29.4 ± 0.8 kcal/mol  (addition)
* NOC(O)(O)C1(N)[CH-][OH+]CO1, Ea = 89.7 ± 0.8 kcal/mol; ΔE = 41.6 ± 0.8 kcal/mol  (addition)
From CCC#CC1=CC(CC)O1
* CCC#CC(=O)/C=C/CC, Ea = 25.6 ± 0.4 kcal/mol; ΔE = -24.3 ± 0.4 kcal/mol  (ring opening)
* CCC#C[C-]1CC(CC)=[O+]1, Ea = 61.2 ± 0.4 kcal/mol; ΔE = 40.5 ± 2.0 kcal/mol  ([1,2] hydrogen shift)
* CC=C=C=C1CC(CC)O1, Ea = 65.9 ± 0.4 kcal/mol; ΔE = 2.5 ± 0.4 kcal/mol  ([1,5] hydrogen shift)
* CCC1=C=C=CC(CC)O1, Ea = 81.4 ± 0.4 kcal/mol; ΔE = 26.7 ± 0.4 kcal/mol  ([1,3] shift of a group)
From S=C1CP(NBr)C1
* C=C(S)C/P=N/Br, Ea = 21.5 ± 0.5 kcal/mol; ΔE = 8.3 ± 0.5 kcal/mol
* C=C(CP=N)SBr, Ea = 24.1 ± 0.6 kcal/mol; ΔE = -10.9 ± 0.5 kcal/mol
* S=C1CNP(Br)C1, Ea = 43.9 ± 0.6 kcal/mol; ΔE = -52.8 ± 0.5 kcal/mol
* SC1=CP(NBr)C1, Ea = 66.7 ± 0.5 kcal/mol; ΔE = 3.0 ± 0.5 kcal/mol  ([1,3] hydrogen shift)
From FN1CCC1
* C1=NCC1.F, Ea = 49.6 ± 0.3 kcal/mol; ΔE = -29.0 ± 0.4 kcal/mol  (loss of hydrogen fluoride)
* FCN1CC1, Ea = 57.0 ± 0.3 kcal/mol; ΔE = -33.9 ± 0.3 kcal/mol
* FC1CCN1, Ea = 66.3 ± 0.4 kcal/mol; ΔE = -44.5 ± 0.4 kcal/mol
From CO/C(C)=N\C(=O)O
* CO/C(O)=N\C(C)=O, Ea = 60.0 ± 0.6 kcal/mol; ΔE = 6.3 ± 0.6 kcal/mol  ([1,5] shift of a group)
From CNC1(CF)CC1
* C/C=C(\CF)NC, Ea = 66.6 ± 0.5 kcal/mol; ΔE = -10.8 ± 0.5 kcal/mol
* C=C(CCF)NC, Ea = 71.7 ± 0.6 kcal/mol; ΔE = -11.2 ± 0.5 kcal/mol
* C[NH2+]C1([CH-]F)CC1, Ea = 75.1 ± 0.5 kcal/mol; ΔE = 71.2 ± 0.5 kcal/mol  ([1,3] hydrogen shift)
* CF.CN=C1CC1, Ea = 104.6 ± 0.5 kcal/mol; ΔE = 31.8 ± 0.5 kcal/mol  (loss of fluoromethane)